Calculated relative energies of isomers, kJ/mol (gas phase, electronic energies; best shapes found; ±2 kJ/mol)

CCB(C)N=C=O < CB1N=COC1C < CBN=C1OC1C < CBC(C)OC#N
0, 94, 233, 279

CC1C=COCC(=O)S1 < C#CC(C)SC(=O)CO < C#CC(C)OC(=S)CO < CC=C=COC(=S)CO < C#C[C@H](C)S[C@@]1(O)CO1
0, 81, 128, 141, 196

CC1=C(CP)CCC1 < C[C@H]1CCC[C@@]12CP2 < C=C1CCCC1(C)P
0, 12, 16

FC1=CCOC1 < CC1=C(F)CO1 < C=C=C(F)CO < OCC#CCF
0, 86, 89, 93